[R]C1=CC(=O)OC1=O with hydrogen sulfide (addition): calculated barriers against R (gas phase, no zero-point energy; relative to separate molecules; lowest routes found; machine-learned potential, ±3 kJ/mol)

R = chloro: O=C1C=C(Cl)C(=O)O1.S → O=C1C=C(Cl)C(O)(S)O1

R,barrier relative to R = H / kJ/mol,reaction energy / kJ/mol
H,0,-5
2-oxopropyl,+5,-4
oxiranyl,+9,-4
trimethylsilyl,+10,+2
chloro,+17,-13
vinyl,+19,-3
(R = H: 153 kJ/mol)